Calculated barriers (electronic energies, gas phase; from a machine-learned potential, ±2 kJ/mol)

reaction, barrier (kJ/mol)
C=CN(C)C=C=CO >> C=CN(C)/C=C/C=O  163
C=CN(C)C=C=CO >> C#CC(O)C/C=N\C  197
C=CN(C)C=C=CO >> CN1C=C(C=O)CC1  279
C=CN(C)C=C=CO >> C#CCO.C=C=NC  305
C=CN(C)C=C=CO >> C#C.C/N=C\C=C/O  308
C=COC(C)=C=CCC(C)=O >> C#CC(C)(OC=C)OC(=C)C  204
C=COC(C)=C=CCC(C)=O >> C=C=O.CC#CCCC(C)=O  205
C=COC(C)=C=CCC(C)=O >> C=C=C=CCC(C)=O.CC=O  235
C=COC(C)=C=CCC(C)=O >> C=CO.CC#C/C=C/C(C)=O  282
C=COC(C)=C=CCC(C)=O >> C=CO/C(C)=C1/C=CC(C)O1  309